Calculated reaction path (electronic energies, gas phase; ±0.5 kcal/mol)

C/C(CO)=N/CN → C=N/C(C)=C/O.N (loss of ammonia)

Reactant (Å):
C -1.74 1.29 -0.04
C -0.44 0.54 0.01
C -0.30 -0.49 1.12
O -1.08 -0.18 2.26
N 0.44 0.79 -0.88
C 1.69 0.04 -0.84
N 1.44 -1.37 -1.14
H -1.75 1.92 -0.93
H -2.58 0.59 -0.09
H -1.86 1.89 0.85
H 0.73 -0.53 1.47
H -0.54 -1.48 0.72
H -1.99 -0.43 2.09
H 2.16 0.10 0.14
H 2.36 0.51 -1.56
H 2.32 -1.88 -1.16
H 1.04 -1.44 -2.07

Transition state (Å), 56.6 kcal/mol above it:
C -1.39 1.70 0.35
C -0.57 0.50 -0.04
C -0.74 -0.69 0.69
O -1.55 -0.65 1.85
N 0.26 0.69 -1.07
C 1.51 0.07 -1.13
N 1.61 -1.31 -0.41
H -1.21 2.51 -0.35
H -2.46 1.48 0.39
H -1.11 2.03 1.36
H 0.91 -1.20 0.42
H -0.85 -1.61 0.13
H -2.47 -0.64 1.58
H 2.27 0.64 -0.58
H 1.85 -0.07 -2.15
H 2.56 -1.51 -0.10
H 1.28 -2.07 -1.00

Product (Å), at 10.7 kcal/mol:
C -1.42 2.53 0.08
C -0.92 1.14 -0.16
C -1.40 0.05 0.44
O -2.38 0.14 1.40
N 0.08 1.02 -1.16
C 1.10 0.32 -0.89
N 2.46 -2.82 -0.07
H -1.68 2.99 -0.87
H -2.29 2.51 0.73
H -0.65 3.14 0.54
H 2.21 -3.29 0.79
H -1.06 -0.94 0.18
H -2.83 -0.70 1.46
H 1.27 -0.15 0.08
H 1.85 0.16 -1.66
H 3.47 -2.85 -0.13
H 2.11 -3.39 -0.83

Bond lengths, start to saddle to product (Å; atoms in order): C3–H11 1.09, 1.75, 4.94; C6–N7 1.46, 1.56, 3.51; N7–H11 2.83, 1.09, 1.01